Loss of hydrogen, calculated reaction energy and barrier (electronic energies, gas phase; products apart, ions in contact; closed-shell steps only; ±0.6 kcal/mol)

reaction energy, barrier in kcal/mol
SCCCCS → S=CCCCS.[H][H]: 34.6, 83.9
C=C(C)C(CC)C[SiH3] → C=C(C)C1CC[SiH2]C1.[H][H]: 13.0, 82.8
C[Si](C)(C)C#[N+]CO → C[Si](C)(C)C#[N+]C=O.[H][H]: 35.0, 104.4
C=C[C@H](N)C[C@H](C)[SiH3] → C=C[C@H]1C[C@H](C)[SiH2]N1.[H][H]: -1.8, 48.3
CC1=C(O)SCCC1 → C=C1CCCSC1=O.[H][H]: 21.7, 61.5
OC(F)(CNS)N[SiH3] → OC1(F)CN(S)[SiH2]N1.[H][H]: 1.5, 48.8